Ring opening, calculated barrier and reaction energy (electronic energies, gas phase)

(barrier, reaction energy; kJ/mol)
- C=C1C2=NNN1O2 → C=C=C1[N-][NH+]=NO1: 18 ± 9, -332 ± 9
- CP1C=NC1S → C/P=C/N=C/S: 76 ± 2, -9 ± 2
- CSCC1=C(O)NO1 → CSCC(=O)C(=N)O: 78 ± 9, -312 ± 2
- OPOC1CC2=C1C2 → C=C1C/C1=C/OPO: 81 ± 2, -194 ± 2
- CC1=CON1C#N → C/C(C=O)=N/C#N: 83 ± 9, -262 ± 2
- NC1(OCS)C=C1O → N/C(=C\[C]O)OCS: 88 ± 2, -25 ± 2
- OC1=CCSC(=C=S)O1 → [O-]/C(O)=C\C[S+]=C=C=S: 101 ± 3, 64 ± 9
- C[C@]1(O)CC[C@@]1(C)N=S → CC(=[OH+])CC/C(C)=N\[S-]: 109 ± 9, 75 ± 9
- N=C1[C@@H]2N[C@H]12 → N=C1C=[NH+][CH-]1: 117 ± 9, 10 ± 2
- CC1SNC=C1S → C/C=C(S)\C=[NH+]/[S-]: 121 ± 2, 61 ± 2
- N=C(O)C1=NCC1 → C=NC(=C)C(=N)O: 153 ± 2, -9 ± 2
- CN/C=C1/C=CCO1 → C=C/C=C([O-])/C=[NH+]/C: 160 ± 3, 48 ± 2
- CC1(C)OS1 → CC(C)=S=O: 161 ± 8, -57 ± 2
- CCC1(C(=O)SC)CN1 → C=[NH+]/C(CC)=C(/[O-])SC: 177 ± 3, 37 ± 3
- NC[C@H]1N[C@@H]1O → NC[CH-]/[NH+]=C/O: 185 ± 2, 116 ± 2
- NC(=C=CF)C1(Cl)NP1 → N=[PH]=C(Cl)C(N)=C=CF: 192 ± 9, 62 ± 3